Computed activation energies (gas phase, no zero-point energy; relative to separate molecules; closed-shell steps only; from a machine-learned potential)

Reactions of C=CCCS(=O)(=O)Cl.P
* CC(P)CCS(=O)(=O)Cl, Ea = 44.6 ± 0.6 kcal/mol  (addition)
* O=S(=O)(Cl)CCCCP, Ea = 47.7 ± 0.7 kcal/mol  (addition)
* C=CCCS(=O)(=O)P.Cl, Ea = 64.2 ± 2.1 kcal/mol
* C=CCCS(=O)(O)(P)Cl, Ea = 65.3 ± 0.7 kcal/mol  (addition)
* C=CCCS(=O)(O)=P.Cl, Ea = 67.8 ± 2.1 kcal/mol
* C=CCCS(=O)(O)=[PH2]Cl, Ea = 69.2 ± 0.7 kcal/mol
* C=CCC[SH](=O)(Cl)OP, Ea = 73.3 ± 0.6 kcal/mol  (addition)


Reactions of CS(=O)(=O)Cl.O=P(O)(O)O
* CS(=O)(=O)OP(=O)(O)O.Cl, Ea = 33.0 ± 0.7 kcal/mol


Reactions of NCS(=O)(=O)Cl.O=P(O)(O)O
* O=S(=O)(Cl)CNP(O)(O)(O)O, Ea = 25.7 ± 0.8 kcal/mol  (addition)


Reactions of CCS(=O)(=O)Cl.c1ccncc1
* CC=S(=O)([O-])Cl.c1cc[nH+]cc1, Ea = 71.0 ± 0.8 kcal/mol  (hydrogen shift, carried by another molecule)
* O=S(=O)(Cl)CCC1C=CCC=N1, Ea = 75.9 ± 0.9 kcal/mol  (addition)